Calculated start, saddle point and product (electronic energies, gas phase; ±0.02 eV)

C/C(O)=C1\C=CSC1 → CC(=O)c1ccsc1.[H][H] (loss of hydrogen)

Start (Å)
C 1.311 1.651 -0.839
C 0.096 0.793 -0.802
O -0.784 1.153 -1.788
C -0.165 -0.204 0.063
C 0.694 -0.663 1.138
C 0.180 -1.666 1.868
S -1.410 -2.202 1.375
C -1.459 -0.993 0.009
H 1.793 1.575 -1.813
H 2.022 1.367 -0.072
H 1.031 2.694 -0.690
H -1.553 0.578 -1.758
H 1.667 -0.240 1.340
H 0.654 -2.152 2.706
H -1.569 -1.539 -0.931
H -2.334 -0.354 0.144

Saddle point (Å), 2.19 eV above the start
C 1.317 1.607 -0.890
C 0.179 0.639 -0.956
O -0.826 0.930 -1.698
C 0.048 -0.464 -0.107
C 0.754 -0.708 1.124
C 0.106 -1.562 1.946
S -1.366 -2.170 1.252
C -1.205 -1.153 -0.144
H 1.641 1.857 -1.897
H 2.160 1.204 -0.335
H 0.979 2.527 -0.411
H -1.840 0.609 -0.958
H 1.674 -0.214 1.395
H 0.386 -1.856 2.944
H -1.636 -1.524 -1.061
H -2.199 0.078 -0.252

Product (Å), +0.25 eV from the start
C 1.533 1.350 -0.879
C 0.330 0.459 -1.048
O -0.367 0.514 -2.042
C 0.023 -0.491 0.047
C 0.752 -0.639 1.265
C 0.220 -1.599 2.076
S -1.160 -2.323 1.368
C -1.045 -1.350 -0.019
H 1.644 1.973 -1.760
H 2.431 0.750 -0.732
H 1.411 1.979 0.003
H -2.742 1.209 -1.263
H 1.627 -0.064 1.526
H 0.566 -1.919 3.044
H -1.751 -1.432 -0.828
H -3.303 1.382 -0.806

Changing bonds at start, saddle and product (Å; atoms numbered as listed): O3–H12 0.96, 1.30, 2.59; C8–H16 1.09, 1.59, 3.63; H12–H16 2.26, 0.95, 0.74


CC1(Cl)CONCS1 → C=C1CONCS1.Cl (loss of hydrogen chloride)

Start (Å)
C 2.036 -0.487 0.490
C 0.573 -0.099 0.379
Cl 0.127 0.736 1.945
C 0.352 0.877 -0.788
O -0.902 0.760 -1.443
N -1.963 0.625 -0.508
C -2.037 -0.746 -0.057
S -0.412 -1.574 0.149
H 2.196 -1.128 1.353
H 2.647 0.409 0.600
H 2.337 -1.018 -0.412
H 0.498 1.899 -0.429
H 1.086 0.656 -1.562
H -1.739 1.231 0.277
H -2.574 -0.747 0.889
H -2.574 -1.347 -0.786

Saddle point (Å), 1.34 eV above the start
C 1.963 -0.435 0.463
C 0.695 -0.546 -0.162
Cl 0.363 1.581 2.064
C 0.327 0.542 -1.122
O -1.029 0.607 -1.489
N -1.852 0.601 -0.321
C -2.024 -0.750 0.061
S -0.417 -1.638 0.425
H 2.291 -1.269 1.070
H 1.516 0.411 1.231
H 2.737 0.055 -0.118
H 0.657 1.481 -0.660
H 0.885 0.377 -2.046
H -1.364 1.135 0.409
H -2.563 -0.794 1.005
H -2.535 -1.310 -0.714

Product (Å), +0.58 eV from the start
C 1.993 -0.491 0.357
C 0.789 -0.524 -0.229
Cl -0.012 1.393 2.660
C 0.443 0.421 -1.357
O -0.948 0.537 -1.619
N -1.694 0.630 -0.413
C -1.913 -0.692 0.095
S -0.390 -1.745 0.191
H 2.261 -1.193 1.134
H 0.735 0.668 1.902
H 2.747 0.208 0.019
H 0.865 1.408 -1.142
H 0.871 0.051 -2.290
H -1.159 1.191 0.245
H -2.328 -0.600 1.097
H -2.609 -1.214 -0.554

Changing bonds at start, saddle and product (Å; atoms numbered as listed): C1–H10 1.09, 1.23, 2.30; C2–Cl3 1.83, 3.10, 3.56; Cl3–H10 2.87, 1.84, 1.29